Isomers, calculated energies in eV (electronic energies, gas phase; best shapes found; from a machine-learned potential, ±0.015 eV)

| isomer | energy |
|---|---|
| C[C@H]1C[C@@](C)(O)CO1 | 0.00 |
| CC(=O)COC(C)C | 0.27 |
| COC(C)CC(C)=O | 0.30 |
| C=CCC(C)(O)CO | 0.49 |
| C/C=C\C(C)(O)CO | 0.61 |

| isomer | energy |
|---|---|
| CCOCSCC=O | 0.00 |
| CSCOCCC=O | 0.12 |
| CCOCS/C=C/O | 0.40 |